Computed reactions and their energies (gas phase, no zero-point energy; relative to separate molecules; closed-shell steps only; from a machine-learned potential, ±0.5 kcal/mol)

Reactions of CO[C@@H]1CCC[C@@H](C(=O)OO)C1

| product | reaction energy (kcal/mol) | kind |
|---|---|---|
| CO[C@@H]1CCC[C@@H](C2(O)OO2)C1 | 16.1 |  |

* * *

Reactions of C#CC/C=C\O.O=C(Cl)CCCl

| product | reaction energy (kcal/mol) | kind |
|---|---|---|
| C#CC[C@@H](C=O)[C@@](O)(Cl)CCCl | -13.0 | addition |
| C#CCC(CO)O/C(Cl)=C/CCl | 6.6 | addition |

* * *

Reactions of C=C(NC)C(=O)S

| product | reaction energy (kcal/mol) | kind |
|---|---|---|
| C/[NH+]=C(\C)C(=O)[S-] | 4.6 | [1,4] hydrogen shift |
| C=C(NC)C(O)=S | 2.0 | [1,3] hydrogen shift |
| C/N=C1\CC1(O)S | 41.5 |  |
| C=C1N(C)C1(O)S | 44.6 |  |